Computed reactions, easiest found (electronic energies, gas phase; reactants and products apart; closed-shell steps only; machine-learned potential)

reaction, barrier, reaction energy (kJ/mol)
CN(C)C(=C=O)C1CCN1 -> CN(C)C1=CCCNC1=O | 124 ± 3 | -223 ± 3
CN(C)C(=C=O)C1CCN1 -> CN(C)/C(=C\[O-])C1CC=[NH+]1 | 192 ± 3 | 172 ± 9
CN(C)C(=C=O)C1CCN1 -> C1=NCC1.CN(C)C#CO | 215 ± 3 | 218 ± 3
CN(C)C(=C=O)C1CCN1 -> CN(C)[C@H]1C(=O)N2CC[C@@H]12 | 278 ± 3 | -33 ± 3
CN(C)C(=C=O)C1CCN1 -> C[NH+](C)/C([C-]=O)=C1\CCN1 | 286 ± 3 | 221 ± 3
CC1(C)[C@H](O)CCN[C@H]1CN -> CC1(C)[C@H](O)[CH-]C[NH2+][C@H]1CN | 288 ± 3 | 258 ± 3
CC1(C)[C@H](O)CCN[C@H]1CN -> CC(C)(/C=C\N)C(O)CCN | 304 ± 3 | 41 ± 3
CC1(C)[C@H](O)CCN[C@H]1CN -> CCNC(CN)C(C)(C)C=O | 384 ± 3 | 58 ± 3
CC1(C)[C@H](O)CCN[C@H]1CN -> C=N[C@@H](CN)C(C)(C)[C@@H](C)O | 471 ± 3 | 76 ± 3
CNO[C@]1(C)CC[C@H]1C -> C=N.C[C@@H]1CC[C@@]1(C)O | 246 ± 3 | -73 ± 3
CNO[C@]1(C)CC[C@H]1C -> C/C=C(\C)ONC.C=C | 292 ± 9 | 101 ± 3
CNO[C@]1(C)CC[C@H]1C -> C=C1CCC1C.CNO | 304 ± 3 | 97 ± 3
C1=C2NSOC12.O=CCC(=S)Cl -> O=C/C=C(\Cl)S[C@]12C[C@H]1OSN2 | 44 ± 4 | -253 ± 4
C1=C2NSOC12.O=CCC(=S)Cl -> O[C@H](CC(=S)Cl)[C@H]1C2=NSO[C@H]21 | 61 ± 4 | -132 ± 4
C=CN1NC1S.NC#CCON -> N=C=C(C/C=N/C(N)S)CON | 99 ± 9 | -298 ± 4
C=CN1NC1S.NC#CCON -> C=CN1N[C@H]1S[C@@H]([C]N)CON | 132 ± 4 | -41 ± 4
C=CN1NC1S.NC#CCON -> C=CN1NC1S.N=C=CCON | 150 ± 4 | -55 ± 4
CNSC(C)O.O=C1C=CC1Cl -> C[C@H](O)SN(C)[C@@H]1CC(=O)[C@@H]1Cl | 160 ± 4 | -86 ± 4
CNSC(C)O.O=C1C=CC1Cl -> C[C@H](O)SN(C)[C@@H]1C[C@@H](Cl)C1=O | 196 ± 4 | -86 ± 4
CNSC(C)O.O=C1C=CC1Cl -> CNS[C@H](C)O/C=C\[C@@H](Cl)C=O | 330 ± 4 | -75 ± 4